C1CO1 with 10 partners: lowest computed barriers found (gas phase, no zero-point energy; reactants and products apart; closed-shell steps only)

barrier and reaction energy in eV
phosphine → C1C[PH3]O1   2.34 ± 0.01   -0.63 ± 0.01
hydrogen fluoride → OCCF   1.92 ± 0.01   -1.14 ± 0.01
hydrogen chloride → OCCCl   1.50 ± 0.01   -1.41 ± 0.01
dimethylamine → CN(C)CCO   1.99 ± 0.02   -1.55 ± 0.02
dimethylborane → C.CBC1CO1   1.55 ± 0.02   -0.19 ± 0.02
imidazole → OCCn1[c-][nH+]cc1   2.28 ± 0.02   -0.55 ± 0.02
furan → O=CCC1CC=CO1   1.88 ± 0.02   -1.41 ± 0.01
hydrazine → NNCCO   2.16 ± 0.02   -1.53 ± 0.02
methyl azide → C=N/N=N/C.C=O   2.09 ± 0.02   -0.04 ± 0.02
hydroxylamine → NOCCO   2.19 ± 0.02   -1.19 ± 0.02